Calculated reaction energies (electronic energies, gas phase; closed-shell steps only; from a machine-learned potential, ±0.9 kcal/mol)

NCC1C=C1Cc1ccccc1

| product | reaction energy (kcal/mol) | kind |
|---|---|---|
| NC[C@H]1C=C1[C@H]1[C@H]2C=CC=C[C@H]21 | +36.2 |  |
| C1=C[C@H]2CC3=C[C@H]3CN[C@@H]2C=C1 | +25.7 |  |